[1,3] hydrogen shift: 7 computed examples (electronic energies, gas phase; closed-shell steps only)

(reaction energy, barrier; kJ/mol)
C=C(O)N(C#N)SC(=O)Cl → CC(=O)N(C#N)SC(=O)Cl: -94 ± 3, 225 ± 3
CC1=C(C)C(P)C1=O → CC1=C(C)C(P)=C1O: 179 ± 2, 380 ± 2
C[C@]1(N)CN=N[C@@]1(C)[SiH3] → C[C@]1(N)CN=[NH+][C@@]1(C)[SiH2-]: 167 ± 9, 239 ± 3
COC#CCC(=S)B(C)N → COC#C/C=C(\S)B(C)N: -30 ± 3, 252 ± 3
C=C(OC)C(=O)CCN → C=C(OC)/C(O)=C/CN: 23 ± 3, 327 ± 3
C=CNC(=C=C(N)F)NC → C/C=N/C(=C=C(N)F)NC: -16 ± 3, 269 ± 3
C=CN(N)C(C)S → C=C[NH+](N)C(C)[S-]: 103 ± 2, 148 ± 2